[1,3] hydrogen shift, calculated barrier (electronic energies, gas phase; closed-shell steps only; from a machine-learned potential, ±0.6 kcal/mol)

(barrier; kcal/mol)
C#C[C@H](C=C)C[C@@H](C=C)C(N)=O | C#C[C@H](C=C)C[C@@H](C=C)C(=N)O | 49.9
COCO/C(C)=[S+]\C | C/[O+]=C/OC(C)SC | 51.4
CC(C)=C(N)OCBr | CC(C)C(=N)OCBr | 66.4
NCC(=O)C/C=N/O | NC/C(O)=C/C=N/O | 66.7
C=C1N=C(C)C[SiH]1O | C=C1C[SiH](O)C(=C)N1 | 67.3
CP(C)CCC(Br)[N+](=O)[O-] | CP(C)CC/C(Br)=[N+](\[O-])O | 67.3
CCC(Br)CC(C)=O | CCC(Br)/C=C(\C)O | 67.4
C=C[C@H](O)C[C@H](C=C)C(C)=O | C=C/C(CC(O)C=C)=C(/C)O | 68.0
C=CC(Br)CCC=O | C=CC(Br)C/C=C/O | 71.9
COC(=O)C(Br)CCC(F)F | CO/C(O)=C(/Br)CCC(F)F | 74.9